[1,3] hydrogen shift, calculated reaction energy (gas phase, electronic energies; closed-shell steps only; machine-learned potential)

reaction energy in kJ/mol
O=C1COC2=N[C@@H](S)[C@H]1C2>>O=C1COC2=[NH+][C@@H]([S-])[C@H]1C2  117 ± 9
CC1=CC(N)C1>>CC1=CC([NH3+])[CH-]1  279 ± 2
C=CN=C=CCO>>C=C/N=C/C=C/O  -65 ± 2
CC/C(C#N)=C(/C)NC>>C=C([NH2+]C)[C-](C#N)CC  184 ± 3
OC1=NC(CF)CC1=S>>O=C1NC(CF)CC1=S  -33 ± 3
C=C=C(CNC)NCBr>>C=C/C(CNC)=N/CBr  -42 ± 3
O=C1CNCC2=C1C2>>OC1=CNCC2=C1C2  50 ± 2
N/C=C/C(=S)CO>>N/C=C/C(S)=C\O  25 ± 2
COCC(=N)C(=O)SC>>CO/C=C(/N)C(=O)SC  11 ± 3
C=C(CC)C(C=O)CC>>CC/C(C)=C(/C=O)CC  -18 ± 2
CC1(N)CC12CC2>>CC1([NH3+])[CH-]C12CC2  291 ± 2
C#C/C(O)=N\CC>>C#CC(=O)NCC  -51 ± 2
C=C(O)NCC(F)(CC)OC>>CCC(F)(C/N=C(/C)O)OC  -47 ± 3
CNC1=C(C)SCN1>>C/N=C1\NCSC1C  -36 ± 2
C=CC(=O)C(C)(N)Cl>>C=C=C(O)C(C)(N)Cl  109 ± 2
CC(=O)N(C)C=O>>C=C(O)N(C)C=O  77 ± 2
C=C(O)C1=C[C@@H](C)[C@H](F)C1>>CC(=O)C1=C[C@@H](C)[C@H](F)C1  -42 ± 3
C/N=N/C(=O)C(=O)O>>C=NNC(=O)C(=O)O  -59 ± 2
C=C=C(C)C(C=S)PN>>C=C=C(C)/C(=C/S)PN  13 ± 3
FC1=CP1>>FC1=PC1  -39 ± 1
C[C@@]12C(=O)[C@H]1[C@@H]2N>>C[C@@]12C(O)=C1[C@@H]2N  131 ± 2
CC(=S)C(=S)OC(C)O>>C=C(S)C(=S)OC(C)O  20 ± 3
CC/N=C(/CC)SOC>>C/C=C(/NCC)SOC  25 ± 3
N/C=C/C(=S)CO>>N=CCC(=S)CO  33 ± 2
C=C(N)C(C)(CO)CF>>CC(=N)C(C)(CO)CF  -23 ± 3